Calculated reactions (gas phase, no zero-point energy; machine-learned potential)

C=C1N[C@]1(O)[C@H](F)CN

| product | barrier (kcal/mol) | kind |
|---|---|---|
| C=C(N)C(=O)C(F)CN | 31.3 ± 0.6 |  |
| CC(=N)C(=O)C(F)CN | 34.8 ± 2.1 |  |
| C=CNC(=O)C(F)CN | 50.6 ± 0.6 |  |
| C[C@]12NC[C@@H](F)[C@@]1(O)N2 | 54.0 ± 0.6 |  |
| C=C1N=C1C(F)CN.O | 62.4 ± 0.6 | loss of water |